Isomers by computed energy, kcal/mol (electronic energies, gas phase; best shapes found; from a machine-learned potential)

CC(=N)CCO < CC(N)CC=O < CC(N)/C=C\O < CC(N)/C=C/O < C[C@@H]1C[C@H](O)N1 < C[C@@H]1C[C@@H](O)N1 < C[NH2+][CH-]CC=O
0.0, 0.5 ± 0.4, 3.8 ± 0.4, 9.1 ± 0.4, 11.1 ± 0.4, 12.1 ± 0.4, 65.2 ± 0.4

CC1(Cl)SNC1=O < CC(=S=O)C(=N)Cl < CC(=S)C(=O)NCl < CC(=S)/C(Cl)=[NH+]/[O-] < CC(=S)C1(Cl)NO1
0.0, 9.2 ± 0.5, 12.5 ± 0.5, 38.2 ± 0.5, 50.9 ± 0.5

CC(C)B(O)OC=O < C[C@@H]1C[C@@H](O)OB1O < C[C@@H]1C[C@H](O)OB1O < CC(CC=O)B(O)O < CC(/C=C/O)B(O)O
0.0, 1.5 ± 0.6, 2.2 ± 0.6, 6.0 ± 0.6, 12.9 ± 0.6

C=CC(=C)BCC < C=C1CCB1CC < C=C(B=CC)CC < C=CC/C=B/CC < C=CCC/B=C/C
0.0, 0.2 ± 0.5, 15.4 ± 0.5, 18.4 ± 0.5, 18.9 ± 0.5

[NH-]OC1=[S+]CCC(CF)=C1 < NOC1=C=C(CF)CCS1 < NOC#C/C(=C\F)CCS
0.0, 12.2 ± 2.1, 25.2 ± 2.1

O=CCC(Cc1ccccc1)CC(F)(F)F < O=CC[C@@H]1CC2=CCC=C[C@@H]2[C@@H]1C(F)(F)F < FC(F)(F)C[C@@H]1CC2=C[C@@H]3C=C[C@H]2O[C@@H]3C1
0.0, 21.8 ± 1.1, 55.5 ± 1.2